Computed reactions, easiest found (gas phase, electronic energies; products apart; closed-shell steps only; from a machine-learned potential, ±0.7 kcal/mol)

reactant: C=NCOC1(Br)N=CN=N1
product: C=NCBr.O=C1N=CN=N1
barrier: 29.8 kcal/mol
reaction energy: +4.8 kcal/mol

reactant: C=NCOC1(Br)N=CN=N1
product: BrC12OCN3CN1N=CN32
barrier: 38.6 kcal/mol
reaction energy: +20.2 kcal/mol

reactant: C=NCOC1(Br)N=CN=N1
product: Br[C@@]12N=N[C@@H](CN=CO1)N2
barrier: 45.9 kcal/mol
reaction energy: -20.6 kcal/mol

reactant: C=NCOC1(Br)N=CN=N1
product: BrC1=NCN=N1.C=NC=O
barrier: 47.3 kcal/mol
reaction energy: +0.8 kcal/mol

reactant: CCS[C@@H]1/C(=C\O)C[C@H]1C
product: CCSCC(C)CC=C=O
barrier: 76.8 kcal/mol
reaction energy: -6.7 kcal/mol